Calculated reactions, lowest barriers found (electronic energies, gas phase; reactants and products apart; from a machine-learned potential)

From C=C/C=C/OC.CC(=O)S
- CO[C@H]1C=CC[C@@](C)(S)O1: energy change -75 ± 3 kJ/mol, activation energy 115 ± 3 kJ/mol  ([4+2] cycloaddition)
- C=CC(COC)OC(C)=S: energy change -17 ± 3 kJ/mol, activation energy 151 ± 3 kJ/mol  (addition)
- CO/C=C/CCOC(C)=S: energy change -30 ± 3 kJ/mol, activation energy 163 ± 3 kJ/mol  (addition)
- C=CCC(OC)OC(=C)S: energy change +27 ± 3 kJ/mol, activation energy 178 ± 3 kJ/mol  (addition)
- CO/C=C/C(S)CC(C)=O: energy change -65 ± 3 kJ/mol, activation energy 190 ± 3 kJ/mol
- C=C(S)OCC/C=C/OC: energy change +40 ± 3 kJ/mol, activation energy 216 ± 3 kJ/mol  (addition)
- COC/C=C\CCC(=O)S: energy change -57 ± 3 kJ/mol, activation energy 240 ± 9 kJ/mol  (addition)

* * *

From C=C(COC)C(C)CN
- C/C=C(\C)COC.C=N: energy change +83 ± 3 kJ/mol, activation energy 205 ± 3 kJ/mol
- C=C(C)C(C)CN.C=O: energy change +28 ± 3 kJ/mol, activation energy 211 ± 3 kJ/mol  (loss of formaldehyde)
- COC[C@]1(C)NC[C@H]1C: energy change +16 ± 3 kJ/mol, activation energy 287 ± 3 kJ/mol
- C=C(C)C(=C)COC.N: energy change +39 ± 3 kJ/mol, activation energy 300 ± 3 kJ/mol  (loss of ammonia)
- COC[C@H]1CNC[C@H]1C: energy change -41 ± 3 kJ/mol, activation energy 412 ± 3 kJ/mol
- C=C(CC)COC.C=N: energy change +89 ± 3 kJ/mol, activation energy 419 ± 3 kJ/mol